Calculated reactions and barriers (gas phase, no zero-point energy)

C[P:1]1[CH:2]2[CH2:3][N:4]12>>C/[P:1]=[N:4]/[CH:2]=[CH2:3]
broken P1-C2, C3-N4
barrier 28 ± 1 kcal/mol   energy change -22 ± 1 kcal/mol

C1C2[P:2]([CH3:1])[N:3]12>>C1C([P:2]=[CH2:1])[NH:3]1
broken C1-H4, P2-N3; formed N3-H4
barrier 58 ± 2 kcal/mol   energy change 0 ± 1 kcal/mol

C[P:1]1C2[CH2:2][N:3]21>>C[PH:1]C1[CH:2]=[N:3]1
broken P1-N3, C2-H4; formed P1-H4
barrier 62 ± 2 kcal/mol   energy change 6 ± 1 kcal/mol

C1N2[P:2]([CH3:1])[CH:3]12>>C1N([P:2]=[CH2:1])[CH2:3]1
broken C1-H4, P2-C3; formed C3-H4
barrier 73 ± 1 kcal/mol   energy change -5 ± 1 kcal/mol